Isomers by computed energy, kcal/mol (electronic energies, gas phase; best shapes found; ±0.6 kcal/mol)

NN1C=CNC=C1 < NN1[C@H]2C=NC[C@H]21 < [NH-][N+]1=CCNC=C1 < [NH-]N1C=C[NH+]=CC1 < NN1C=CN[C]C1
0.0, 9.2, 14.1, 26.9, 31.1

C=C(C)CCSC=O < C[C@]12CCS[C@H]1OC2 < CC1(C=S)CCOC1
0.0, 4.1, 9.5

CCC(C)(CNC)C(C)=O < CNC[C@]1(C)CC[C@]1(C)O < C=C(O)CCC(C)CNC
0.0, 11.8, 14.5

C/C=N/CC/C(C)=N\O < C=CNCC/C(C)=N\O < C[C@H]1NCC[C@@]1(C)N=O < C/C=N/CC/C(C)=[NH+]/[O-] < C=CC(C)(CCN)N=O
0.0, 5.9, 7.7, 10.1, 24.9